Calculated reaction energies (gas phase, electronic energies; products apart; closed-shell steps only; machine-learned potential, ±1.2 kcal/mol)

{
  "reactant": "Cc1ccc(CC(CC=O)OC(F)(F)F)cc1",
  "reactions_kcal_mol": [
    {
      "product": "Cc1ccc(/C=C/CC=O)cc1.OC(F)(F)F",
      "reaction_energy": 14.6
    },
    {
      "product": "CC1=C[C@H]2C(=C[C@H](OC(F)(F)F)C[C@H]2O)C=C1",
      "reaction_energy": 16.8
    }
  ]
}